Computed activation energies (gas phase, electronic energies; relative to separate molecules; closed-shell steps only)

reactant: N/C(=C/O)C1=CC1
product: NC(C=O)=C1CC1
barrier: 25.9 ± 0.5 kcal/mol

reactant: N/C(=C/O)C1=CC1
product: C=CC1=C(N)C1O
barrier: 38.6 ± 0.5 kcal/mol

reactant: N/C(=C/O)C1=CC1
product: NC(CO)=C1C=C1
barrier: 67.3 ± 0.5 kcal/mol

reactant: CCCC(C)(P)NO
product: CCCC(C)(P)[NH2+][O-]
barrier: 49.2 ± 0.6 kcal/mol

reactant: CCCC(C)(P)NO
product: CCCC(C)=N.OP
barrier: 53.9 ± 0.6 kcal/mol

reactant: CCCC(C)(P)NO
product: CCCC(C)(O)NP
barrier: 56.7 ± 0.6 kcal/mol

reactant: CCCC(C)(P)NO
product: CCCC1(C)NP1.O
barrier: 61.2 ± 2.1 kcal/mol

reactant: CCCC(C)(P)NO
product: C=C(P)CCC.NO
barrier: 74.5 ± 0.6 kcal/mol

reactant: CCCC(C)(P)NO
product: CCCC(O)(P)NC
barrier: 84.4 ± 0.6 kcal/mol

reactant: CCCC(C)(P)NO
product: CCCC(C)P.N=O
barrier: 100.9 ± 0.6 kcal/mol

reactant: C#CCC(O)Cl.O[C@@H]1N=C[C@@H]1F
product: OC1=N[C@@H](/C=C/C[C@H](O)Cl)[C@@H]1F
barrier: 35.5 ± 0.8 kcal/mol

reactant: C#CCC(O)Cl.O[C@@H]1N=C[C@@H]1F
product: C=C(C[C@H](O)Cl)[C@@H]1N=C(O)[C@H]1F
barrier: 37.8 ± 0.9 kcal/mol

reactant: CC(Cl)NC1(CN)CC1
product: C/C=[NH+]/C1(CN)CC1.[Cl-]
barrier: 19.9 ± 0.6 kcal/mol

reactant: CC(Cl)NC1(CN)CC1
product: C=CNC1(CN)CC1.Cl
barrier: 76.6 ± 0.7 kcal/mol

reactant: CC(Cl)NC1(CN)CC1
product: C[C@@H](Cl)[NH2+][C@]1(CN)[CH-]C1
barrier: 83.0 ± 0.7 kcal/mol

reactant: CC(Cl)NC1(CN)CC1
product: CC(Cl)N=C1CC1.CN
barrier: 94.8 ± 2.1 kcal/mol